Computed reactions and their energies (electronic energies, gas phase; products apart; closed-shell steps only; ±0.7 kcal/mol)

Reactions of CCc1c([O-])oc[n+]1C
  CC[C@]12C(=O)O[C@H]1N2C   reaction energy 29.0 kcal/mol
  C/C=C/C(=O)O/C=N/C   reaction energy 1.1 kcal/mol
  C/C=C1/C(=O)OCN1C   reaction energy -7.2 kcal/mol
  CCC(=C=O)NC.[C-]#[O+]   reaction energy 20.4 kcal/mol
  CCC1OC([O-])=C=[N+]1C   reaction energy 18.1 kcal/mol